Easiest reactions found, calculated (gas phase, no zero-point energy; reactants and products apart; from a machine-learned potential, ±2 kJ/mol)

{
  "reactant": "N#CCC=O.NO",
  "reactions_kj_mol": [
    {
      "product": "N#CCC(O)NO",
      "barrier": 108,
      "reaction_energy": -83,
      "type": "addition"
    },
    {
      "product": "CC#N.O=CNO",
      "barrier": 197,
      "reaction_energy": -67
    },
    {
      "product": "N=C(CC=O)ON",
      "barrier": 213,
      "reaction_energy": -54,
      "type": "addition"
    },
    {
      "product": "CC#N.NOC=O",
      "barrier": 252,
      "reaction_energy": -68
    }
  ]
}


{
  "reactant": "C=C(CC)NOC",
  "reactions_kj_mol": [
    {
      "product": "C=O.CCC(C)=N",
      "barrier": 134,
      "reaction_energy": -118,
      "type": "loss of formaldehyde"
    },
    {
      "product": "CC/C(C)=N\\OC",
      "barrier": 219,
      "reaction_energy": -63,
      "type": "[1,3] hydrogen shift"
    }
  ]
}